[1,5] shift of a group, calculated (electronic energies, gas phase; closed-shell steps only; from a machine-learned potential, ±0.6 kcal/mol)

barrier in kcal/mol
C=C(/C=C1\CO1)C(=O)CC | CCC(=O)C1=CC(=O)CC1 | 27
NCN1C=C(C(O)=S)C1 | NC/N=C/C1=C(O)SC1 | 31
S=CCC1=CC1 | C=C1[CH-][S+]=CC1 | 37
CCC(=O)C(C)=C1CC1 | C=C1COC(CC)=C1C | 38
Cc1c(S)[nH][nH]c1=S | C/C(C(=N)S)=C1/NS1 | 45
Cc1ncn(C)c1P | CC1=NC(C)N=C1P | 59
C=C=C=NC(=C=C=S)OC | C=C=C=NC(=O)C#CSC | 61
C=C1CN([SiH2]C)C=C1N | C[SiH2]/N=C/C(N)=C1CC1 | 65
CCS/C=C(\C)C(=S)N(C)C | CCS/C(=C(\C)C=S)N(C)C | 68
C=C1CN([SiH2]C)C=C1N | C[SiH2]CC1=C(N)C=NC1 | 70
O=C1N=CCC1F | C=C/N=C1/OC1F | 73
C=CC#CC(CC)(N=N)OC | CCC(=C=C=CCOC)N=N | 81